Lowest calculated barriers found (gas phase, electronic energies; relative to separate molecules; products apart, ions in contact; closed-shell steps only; from a machine-learned potential)

Start: C[C@H](Cl)[C@@H](CS)[C@@H](C)N
1. C=C[C@@H](CS)[C@@H](C)N.Cl; barrier 55 ± 1 kcal/mol; ΔE = 23 ± 1 kcal/mol  (loss of hydrogen chloride)
2. C/C=C(\CS)C(C)[NH3+].[Cl-]; barrier 64 ± 1 kcal/mol; ΔE = 6 ± 1 kcal/mol  (loss of chloride)
3. CC(Cl)CCS.CC=N; barrier 103 ± 1 kcal/mol; ΔE = 18 ± 1 kcal/mol

Start: CNC(=O)[C@@H](NN)[C@@H](O)F
1. CN/C(O)=C\NN.O=CF; barrier 42 ± 1 kcal/mol; ΔE = 36 ± 1 kcal/mol
2. CNC(=O)C(C=O)NN.F; barrier 45 ± 1 kcal/mol; ΔE = 11 ± 1 kcal/mol  (loss of hydrogen fluoride)
3. C/N=C(/O)[C@@H](NN)[C@@H](O)F; barrier 50 ± 1 kcal/mol; ΔE = 15 ± 1 kcal/mol  ([1,3] hydrogen shift)
4. CNC(=O)C(=N)C(O)F.N; barrier 55 ± 1 kcal/mol; ΔE = -12 ± 1 kcal/mol  (loss of ammonia)
5. CNC(N)=O.N=CC(O)F; barrier 73 ± 1 kcal/mol; ΔE = -12 ± 1 kcal/mol

Start: CNC=C=NN.O=c1cccco1
1. CN(C=C=NN)C1CC=CC(=O)O1; barrier 45 ± 1 kcal/mol; ΔE = -12 ± 1 kcal/mol  (addition)
2. CN(C=C=NN)C1CC=COC1=O; barrier 85 ± 1 kcal/mol; ΔE = -7 ± 1 kcal/mol  (addition)

Start: BrCN1CC1.C[C@@H]1O[C@@H]1N=N
1. C[C@@H]([C@H]([O-])N=N)[N+]1(CBr)CC1; barrier 48 ± 1 kcal/mol; ΔE = 6 ± 1 kcal/mol

Start: CC[C@@H]1[C@@H](C)[C@]1(N)N(C)OC
1. CC[C@@H](/C(N)=N/C)[C@@H](C)OC; barrier 49 ± 1 kcal/mol; ΔE = -52 ± 1 kcal/mol

Start: C=N/C(C)=C/Cl.C[C@@H](O)[C@H](N)Br
1. C/C(=C\Cl)NCN[C@H](Br)[C@@H](C)O; barrier 45 ± 1 kcal/mol; ΔE = -18 ± 1 kcal/mol  (addition)
2. C/C(CCl)=N/C[C@](C)(O)[C@H](N)Br; barrier 50 ± 2 kcal/mol; ΔE = -27 ± 1 kcal/mol  (addition)
3. C=N[C@@](C)(CCl)O[C@H](C)[C@H](N)Br; barrier 60 ± 1 kcal/mol; ΔE = -10 ± 1 kcal/mol  (addition)